Loss of formic acid: 10 computed examples (gas phase, no zero-point energy; products apart; closed-shell steps only; from a machine-learned potential)

barrier, reaction energy in kcal/mol
NOCC(N)OC=O | N=CCON.O=CO | 25.1 ± 0.6 | 18.1 ± 0.6
NOCC(N)OC=O | N/C=C/ON.O=CO | 38.5 ± 0.6 | 19.9 ± 0.6
CNC(NC)(OCO)C(F)=S | CN/C(=[NH+]/C)C(F)[S-].O=CO | 39.8 ± 0.8 | -6.9 ± 0.8
CC(C)(C)C1OCOO1 | CC(C)(C)C=O.O=CO | 44.2 ± 0.4 | -62.7 ± 0.4
CC(C)C1OCOO1 | CC(C)C=O.O=CO | 46.0 ± 0.3 | -62.6 ± 0.3
c1cc(C2OCOO2)ccn1 | O=CO.O=Cc1ccncc1 | 46.1 ± 0.9 | -66.4 ± 0.8
FCC1OCOO1 | O=CCF.O=CO | 48.5 ± 0.5 | -61.6 ± 0.5
C=N/C(=C/N=O)C(O)O | CN=C=CN=O.O=CO | 50.3 ± 0.6 | 6.8 ± 0.7
C[C@H]([SiH3])[C@@H](CO)C(O)O | CC([SiH3])CCO.O=CO | 81.9 ± 0.6 | 3.1 ± 0.6
O=S(=O)(O)OCO | O=CO.O=S(O)O | 82.1 ± 0.5 | 1.1 ± 0.5